Computed reactions and their energies (gas phase, electronic energies; products apart; ±0.6 kcal/mol)

reactant: SC#CC1CC1
product: S=C=CC1CC1
reaction energy: -11.3 kcal/mol

reactant: SC#CC1CC1
product: S/C=C1/[C@@H]2C[C@H]12
reaction energy: +12.3 kcal/mol

---

reactant: CCC[C@H](CC)[C@H]1BO1
product: CCC/C(=C/BO)CC
reaction energy: -31.6 kcal/mol

reactant: CCC[C@H](CC)[C@H]1BO1
product: B=O.C=C(CC)CCC
reaction energy: -16.2 kcal/mol

reactant: CCC[C@H](CC)[C@H]1BO1
product: B=O.CCC[C@H]1C[C@@H]1C
reaction energy: -9.6 kcal/mol

reactant: CCC[C@H](CC)[C@H]1BO1
product: CCCC(CC)CB=O
reaction energy: -49.8 kcal/mol

reactant: CCC[C@H](CC)[C@H]1BO1
product: CCCC1CCBOC1
reaction energy: -35.7 kcal/mol

reactant: CCC[C@H](CC)[C@H]1BO1
product: CCCC(CC)C1=[O+][BH2-]1
reaction energy: +17.3 kcal/mol

---

reactant: BCC(C(=C)O)C1=C(C)CO1
product: BCC(C(=C)O)C(=O)C(=C)C
reaction energy: -27.2 kcal/mol

reactant: BCC(C(=C)O)C1=C(C)CO1
product: BC[C@H]1[C@](C)(O)[C@]12OC=C2C
reaction energy: +15.7 kcal/mol

reactant: BCC(C(=C)O)C1=C(C)CO1
product: CC1=[O+][BH2-]CC1C1=C(C)CO1
reaction energy: -26.7 kcal/mol

reactant: BCC(C(=C)O)C1=C(C)CO1
product: BCCC1=C(C)CO1.C=C=O
reaction energy: +17.8 kcal/mol

reactant: BCC(C(=C)O)C1=C(C)CO1
product: BCC(C(=C)O)C(=C=C)OC
reaction energy: +14.1 kcal/mol